Calculated start, saddle point and product (electronic energies, gas phase; from a machine-learned potential, ±0.6 kcal/mol)

C/C(CN)=C(/C)C1CC1 → C=C(C)C(=C)C1CC1.N (loss of ammonia)

24
reactant, positions in Å
C 0.347 1.416 1.278
C 0.005 0.885 -0.087
C -0.793 1.845 -0.927
N -2.081 2.143 -0.289
C 0.386 -0.318 -0.546
C 0.083 -0.777 -1.958
C 1.162 -1.295 0.275
C 0.749 -1.675 1.668
C 0.559 -2.651 0.541
H 0.662 2.460 1.194
H 1.149 0.859 1.752
H -0.518 1.393 1.945
H -0.183 2.745 -1.088
H -1.003 1.423 -1.905
H -2.603 2.792 -0.863
H -1.933 2.608 0.597
H 0.421 -1.801 -2.099
H 0.586 -0.157 -2.701
H -0.985 -0.749 -2.173
H 2.229 -1.309 0.080
H 1.523 -1.877 2.393
H -0.137 -1.205 2.064
H 1.202 -3.516 0.498
H -0.451 -2.813 0.195

24
transition state, 53.9 kcal/mol above the reactant
C 1.312 1.409 1.026
C 0.570 1.010 -0.224
C -0.188 1.994 -0.962
N -1.754 1.684 -0.710
C 0.305 -0.328 -0.559
C -0.539 -0.739 -1.590
C 0.900 -1.360 0.346
C 0.176 -1.767 1.606
C 0.347 -2.746 0.475
H 1.363 2.497 1.105
H 2.346 1.055 1.028
H 0.861 1.036 1.952
H -0.044 3.025 -0.646
H -0.142 1.922 -2.052
H -2.418 2.135 -1.332
H -1.976 1.887 0.256
H -0.607 -1.786 -1.841
H -0.804 -0.059 -2.397
H -1.762 0.643 -0.868
H 1.974 -1.276 0.457
H 0.749 -1.911 2.509
H -0.812 -1.352 1.747
H 1.047 -3.556 0.613
H -0.532 -2.993 -0.099

24
product, 7.2 kcal/mol relative to the reactant
C 0.825 1.322 1.267
C 0.662 1.030 -0.199
C 0.770 1.995 -1.119
N -2.800 1.953 -0.692
C 0.393 -0.376 -0.594
C -0.488 -0.670 -1.560
C 1.149 -1.419 0.152
C 0.558 -2.008 1.412
C 0.713 -2.853 0.180
H 1.021 2.381 1.426
H 1.649 0.749 1.691
H -0.071 1.046 1.824
H 0.949 3.022 -0.829
H 0.689 1.776 -2.174
H -3.645 1.758 -0.172
H -2.483 2.869 -0.405
H -0.643 -1.690 -1.884
H -1.069 0.103 -2.041
H -2.097 1.297 -0.379
H 2.219 -1.252 0.190
H 1.216 -2.189 2.248
H -0.442 -1.693 1.670
H 1.484 -3.606 0.177
H -0.186 -3.121 -0.352

Changing bonds at start, saddle and product (Å; atoms numbered as listed): C3–N4 1.47, 1.62, 3.59; C6–H19 1.09, 1.98, 2.80; N4–H19 3.62, 1.05, 1.01